Addition, calculated (electronic energies, gas phase; relative to separate molecules; closed-shell steps only; from a machine-learned potential)

barrier, reaction energy in kcal/mol
SC1CN1.c1ccoc1 | C1=C[C@@H](S[C@@H]2CN2)OC1 | 34.6 ± 0.6 | -7.3 ± 0.6
C#CC1CN1.NO | NO/C=C/C1CN1 | 49.9 ± 0.5 | -30.4 ± 0.5
Br.FC(F)(F)c1ccc(C2CN2)cc1 | FC(F)(F)C1=CC=C([C@@H]2CN2)[C@H](Br)C1 | 44.3 ± 1.0 | 9.9 ± 1.0
CS(=O)(=O)C1CN1.P | CS(=O)(O)(P)C1CN1 | 59.0 ± 0.6 | 50.2 ± 0.6
CC(=O)CC1CN1.Cl | C[C@@](O)(Cl)C[C@H]1CN1 | 25.4 ± 0.6 | -8.9 ± 0.6
COC(=O)C1CN1.NO | CO[C@@](O)(NO)[C@H]1CN1 | 38.9 ± 0.6 | 1.4 ± 0.6